Computed reactions, easiest found (gas phase, no zero-point energy; products apart; closed-shell steps only; from a machine-learned potential)

Reactant: CC=C=CC1CC1
Product: C=C/C=C\C=C\C
Barrier: 54 ± 2 kcal/mol
Reaction energy: -25 ± 1 kcal/mol

Reactant: CC=C=CC1CC1
Product: C=CCC=C=CC
Barrier: 63 ± 2 kcal/mol
Reaction energy: -5 ± 1 kcal/mol

Reactant: CC=C=CC1CC1
Product: C#CC(C)CC=C
Barrier: 64 ± 1 kcal/mol
Reaction energy: -4 ± 1 kcal/mol

Reactant: CC=C=CC1CC1
Product: C=C(C)C=C=CC
Barrier: 72 ± 2 kcal/mol
Reaction energy: -12 ± 1 kcal/mol

Reactant: CC=C=CC1CC1
Product: CC#C/C=C/CC
Barrier: 73 ± 1 kcal/mol
Reaction energy: -11 ± 1 kcal/mol

Reactant: CC=C=CC1CC1
Product: C#CC=C.C1CC1
Barrier: 98 ± 1 kcal/mol
Reaction energy: +27 ± 1 kcal/mol

Reactant: CC=C=CCS(C)(=O)=O
Product: C=C/C(=C/C)OS(C)=O
Barrier: 46 ± 1 kcal/mol
Reaction energy: -2 ± 1 kcal/mol

Reactant: CC=C=CCS(C)(=O)=O
Product: C/C=C/C1CS(=O)(=O)C1
Barrier: 58 ± 2 kcal/mol
Reaction energy: -12 ± 1 kcal/mol

Reactant: CC=C=CCS(C)(=O)=O
Product: C=S(=O)(O)CC=C=CC
Barrier: 63 ± 1 kcal/mol
Reaction energy: +46 ± 1 kcal/mol

Reactant: CC=C=CCS(C)(=O)=O
Product: C/C=C1\CC1S(C)(=O)=O
Barrier: 76 ± 1 kcal/mol
Reaction energy: +5 ± 1 kcal/mol

Reactant: CC=C=CCS(C)(=O)=O
Product: CCC1=CC=S(C)(=O)O1
Barrier: 81 ± 1 kcal/mol
Reaction energy: +22 ± 1 kcal/mol

Reactant: CC=C=CCS(C)(=O)=O
Product: C#CC(C)OS(=C)(C)=O
Barrier: 81 ± 1 kcal/mol
Reaction energy: +58 ± 1 kcal/mol

Reactant: CC=C=CCS(C)(=O)=O
Product: C=S1(=O)CC=CC(C)O1
Barrier: 99 ± 1 kcal/mol
Reaction energy: +23 ± 1 kcal/mol

Reactant: CC=C=CCS(C)(=O)=O
Product: C/C=C1\CC=S(C)(=O)O1
Barrier: 101 ± 1 kcal/mol
Reaction energy: +29 ± 1 kcal/mol

Reactant: CS(=O)(=O)CC=C=CN
Product: CS(=O)(=O)C/C=C\C=N
Barrier: 53 ± 1 kcal/mol
Reaction energy: -17 ± 1 kcal/mol

Reactant: CS(=O)(=O)CC=C=CN
Product: CS(=O)(O)=CC=C=CN
Barrier: 63 ± 1 kcal/mol
Reaction energy: +44 ± 1 kcal/mol

Reactant: CS(=O)(=O)CC=C=CN
Product: CS(=O)([O-])=CC=C=C[NH3+]
Barrier: 63 ± 1 kcal/mol
Reaction energy: +45 ± 1 kcal/mol

Reactant: CS(=O)(=O)CC=C=CN
Product: C=S(=O)(O)CC=C=CN
Barrier: 64 ± 1 kcal/mol
Reaction energy: +47 ± 1 kcal/mol

Reactant: CS(=O)(=O)CC=C=CN
Product: CS1(=O)=CC/C(=C\N)O1
Barrier: 96 ± 1 kcal/mol
Reaction energy: +29 ± 1 kcal/mol

Reactant: C=C=CCC(=O)OC
Product: C=C1C=CC(OC)O1
Barrier: 67 ± 1 kcal/mol
Reaction energy: -1 ± 1 kcal/mol

Reactant: C=C=CCC(=O)OC
Product: C=C1CC1C(=O)OC
Barrier: 71 ± 1 kcal/mol
Reaction energy: +4 ± 1 kcal/mol

Reactant: C=C=CCC(=O)OC
Product: C=C=C/C=C(\O)OC
Barrier: 74 ± 1 kcal/mol
Reaction energy: +21 ± 1 kcal/mol

Reactant: C=C=CCC(=O)OC
Product: COc1ccc(C)o1
Barrier: 78 ± 1 kcal/mol
Reaction energy: -13 ± 1 kcal/mol

Reactant: C=C=CCC(=O)OC
Product: C#C[C@@H]1C[C@@H](OC)O1
Barrier: 104 ± 1 kcal/mol
Reaction energy: +38 ± 1 kcal/mol